[1,5] shift of a group: 10 computed examples (gas phase, electronic energies; closed-shell steps only; from a machine-learned potential)

(barrier, reaction energy; eV)
C=N/C=N\P1CCC1(C)CC | CCC1(C)CCC/N=C\N=P/1 | 1.59 ± 0.03 | -0.39 ± 0.03
CC1OC=N/C1=C\Cl | C[C@H]1/C(=N\C=O)[C@H]1Cl | 2.10 ± 0.03 | 1.32 ± 0.02
C=N/C=N\P1CCC1(C)CC | CCC1(C)CC/P=N\C=N/C1 | 2.39 ± 0.03 | -0.51 ± 0.03
C=C/C=C\N(C)CCF | C/N=C/C=C\CCCF | 2.55 ± 0.03 | -0.50 ± 0.03
COCN(C)/C=C\c1ccco1 | COC/N=C/C=C1/OC=CC1C | 2.84 ± 0.09 | 0.17 ± 0.04
CN(/C=C\C=O)CC1CC1 | CO/C=C\C=N\CC1CC1 | 3.03 ± 0.03 | 0.46 ± 0.03
CC(=O)/C=C\N(C)Cc1ccc(F)cc1 | CO/C(C)=C\C=N\Cc1ccc(F)cc1 | 3.06 ± 0.05 | 0.57 ± 0.05
CN(/C=C\C(N)=O)C[SiH3] | CO/C(N)=C\C=N\C[SiH3] | 3.27 ± 0.03 | 0.94 ± 0.03
C=CCN(C)/C=C\C(N)=O | C=CC/N=C/C=C(/N)OC | 3.27 ± 0.03 | 1.00 ± 0.03
COCC([SiH3])C=[N+](C)C | C/N=C\C([SiH3])C[O+](C)C | 4.07 ± 0.03 | 1.91 ± 0.03